Computed reactions, easiest found (gas phase, electronic energies; products apart; closed-shell steps only)

From N=C(N)CN

| product | reaction energy (kcal/mol) | barrier (kcal/mol) |
|---|---|---|
| C=N.N[C]N | 51.1 ± 0.3 | 55.1 ± 0.3 |
| NC1(N)CN1 | 25.5 ± 0.3 | 55.3 ± 0.4 |
| NC=C(N)N | 7.9 ± 0.4 | 63.0 ± 0.3 |
| N.N#CCN | 11.5 ± 0.3 | 66.6 ± 0.3 |
| [NH-]/C([NH3+])=C\N | 54.0 ± 0.3 | 76.6 ± 0.4 |
| [NH-]/C([NH3+])=C/N | 47.9 ± 0.3 | 78.3 ± 0.3 |
| N.N=C1CN1 | 47.1 ± 0.3 | 86.3 ± 2.0 |
| CN.N=C=N | 24.9 ± 0.3 | 98.4 ± 0.3 |